Calculated reactions (gas phase, electronic energies; products apart; machine-learned potential)

CSC1=[N:1]N([SH:2])C[SiH](C)C1>>CSC1=[NH+:1]N([S-:2])C[SiH](C)C1
broken S2–H3; formed N1–H3
ΔE = 22.8 ± 0.7 kcal/mol   activation energy 31.4 ± 0.7 kcal/mol

CO[CH:1]([OH:2])[CH2:3]C#[C:4]C>>CO[CH:1]=[O:2].C[CH:4]=C=[CH2:3]
broken C1–C3, O2–H5; formed C4–H5
ΔE = 3.3 ± 0.3 kcal/mol   activation energy 45.1 ± 0.3 kcal/mol

CC#CC[CH:1]([OH:2])[O:3]C>>CC#CC[CH:1]=[O:2].C[OH:3]
broken C1–O3, O2–H4; formed O3–H4
ΔE = 15.0 ± 0.3 kcal/mol   activation energy 46.8 ± 0.3 kcal/mol

COC(C[C:2]#[C:3]C)[OH:1]>>COC1C/[C:2](=[CH:3]\C)[O:1]1
broken O1–H4; formed O1–C2, C3–H4
ΔE = -5.0 ± 0.3 kcal/mol   activation energy 75.9 ± 0.5 kcal/mol

CC#C[CH2:3][CH:1](OC)[OH:2]>>CC#C[CH3:3].CO[CH:1]=[O:2]
broken C1–C3, O2–H4; formed C3–H4
ΔE = -0.8 ± 0.3 kcal/mol   activation energy 79.8 ± 0.3 kcal/mol